Calculated reactions (gas phase, electronic energies; relative to separate molecules; products apart, ions in contact; closed-shell steps only)

O[N:1]1N[N:2]1NP → O[N-:1]N/[N:2]=[NH+]/P (ring opening): broken N1-N2; barrier 14 ± 2 kcal/mol; ΔE -14 ± 1 kcal/mol

O[N:1]1N(NP)[NH:2]1 → O/[N:1]=[N+](\NP)[NH-:2] (ring opening): broken N1-N2; barrier 28 ± 2 kcal/mol; ΔE -17 ± 1 kcal/mol

PN[N:4]1[N:2]([OH:1])[NH:3]1 → PN[N:4]([OH:1])[N:2]=[NH:3] (rearrangement): broken O1-N2, N3-N4; formed O1-N4; barrier 33 ± 1 kcal/mol; ΔE -28 ± 1 kcal/mol

PN[N:3]1N[N:2]1[OH:1] → PN[NH:3]N[N:2]=[O:1] (rearrangement): broken O1-H4, N2-N3; formed N3-H4; barrier 42 ± 1 kcal/mol; ΔE -28 ± 1 kcal/mol

PNN1[N:2]([OH:1])[NH:3]1 → PNN([N:2]=[O:1])[NH2:3] (rearrangement): broken O1-H4, N2-N3; formed N3-H4; barrier 43 ± 1 kcal/mol; ΔE -30 ± 1 kcal/mol

---

CC(=O)[C:4]#C[C:3](C)(N)[O:2][CH3:1] → CC(=O)[CH:4]=C=[C:3](C)N.[CH2:1]=[O:2] (loss of formaldehyde): broken C1-H5, O2-C3; formed C4-H5; barrier 41 ± 1 kcal/mol; ΔE 6 ± 1 kcal/mol

CC(=O)C#C[C:2](C)([O:1]C)[NH2:3] → CC(=O)C#C[C:2](C)=[NH:3].C[OH:1] (loss of methanol): broken O1-C2, N3-H4; formed O1-H4; barrier 55 ± 1 kcal/mol; ΔE 14 ± 1 kcal/mol

COC(C)([NH2:1])[C:2]#CC(C)=[O:3] → COC1(C)[NH:1][C:2]1=C=C(C)[OH:3] (rearrangement): broken N1-H4; formed N1-C2, O3-H4; barrier 64 ± 1 kcal/mol; ΔE 30 ± 1 kcal/mol

COC(C)(N)C#CC([CH3:1])=[O:2] → COC(C)(N)C#CC(=[CH2:1])[OH:2] ([1,3] hydrogen shift): broken C1-H3; formed O2-H3; barrier 71 ± 1 kcal/mol; ΔE 11 ± 1 kcal/mol

---

COC(Cl)[C:3]#[N:4].O=C(Cl)/[N:2]=N/[CH3:1] → COC(Cl)[C:3]([N:2](N=[CH2:1])C(=O)Cl)=[NH:4] (addition): broken C1-H5; formed N2-C3, H5-N4; barrier 37 ± 1 kcal/mol; ΔE -20 ± 1 kcal/mol

C/N=N/[C:1](Cl)=[O:2].CO[CH:3](Cl)C#[N:4] → C/N=N/[C:1](Cl)([OH:2])[N:4]=C=[C:3](Cl)OC (addition): broken C3-H5; formed C1-N4, O2-H5; barrier 50 ± 1 kcal/mol; ΔE 21 ± 1 kcal/mol

C/[N:1]=N/C(Cl)=[O:2].N#CC(Cl)O[CH3:3] → C[N:1](/N=C(/Cl)[OH:2])[CH2:3]OC(Cl)C#N (addition): broken C3-H4; formed N1-C3, O2-H4; barrier 60 ± 1 kcal/mol; ΔE -17 ± 1 kcal/mol

---

C[CH:1]1[O:2][CH2:3][N:4]1CO → C/[CH:1]=[N:4]\CO.[O:2]=[CH2:3] (retro-[2+2] cycloaddition): broken C1-O2, C3-N4; barrier 34 ± 1 kcal/mol; ΔE 8 ± 1 kcal/mol

CC1OC[N:1]1[CH2:2][OH:3] → CC1OC[NH:1]1.[CH2:2]=[O:3] (loss of formaldehyde): broken N1-C2, O3-H4; formed N1-H4; barrier 44 ± 1 kcal/mol; ΔE 20 ± 1 kcal/mol

C[CH:1]1[O:2][CH2:3][N:4]1CO → C[CH:1]=[O:2].OC[N:4]=[CH2:3] (retro-[2+2] cycloaddition): broken C1-N4, O2-C3; barrier 46 ± 1 kcal/mol; ΔE 2 ± 1 kcal/mol

---

N=C(O)/C(C(O)=[CH2:1])=[CH:2]\CO → N=C(O)C1=C(O)[CH2:1][CH:2]1CO (ring closure (ring of 4)): formed C1-C2; barrier 36 ± 1 kcal/mol; ΔE -1 ± 1 kcal/mol

OC/C=C(/C(=[CH2:1])[OH:2])[C:3](O)=[NH:4] → OC/C=C1/C(=[O:2])[CH2:1][C:3]1(O)[NH2:4] (rearrangement): broken O2-H5; formed C1-C3, N4-H5; barrier 48 ± 1 kcal/mol; ΔE 5 ± 1 kcal/mol

---

CN(C)[C:2](/C=C/O)([CH2:1]C)[Br:3] → CN(C)[C:2](/C=C/O)=[CH:1]/C.[BrH:3] (loss of hydrogen bromide): broken C1-H4, C2-Br3; formed Br3-H4; barrier 20 ± 1 kcal/mol; ΔE 21 ± 1 kcal/mol

CCC(Br)(N(C)C)/[CH:1]=C/[OH:2] → CCC(Br)(N(C)C)[CH2:1]C=[O:2] ([1,3] hydrogen shift): broken O2-H3; formed C1-H3; barrier 69 ± 1 kcal/mol; ΔE -1 ± 1 kcal/mol

CC[C:1](Br)(/C=[CH:2]/O)[N:3](C)[CH3:4] → CC/[C:1](Br)=C\[CH2:2]O.C[N:3]=[CH2:4] (fragmentation): broken C1-N3, C4-H5; formed C2-H5; barrier 74 ± 1 kcal/mol; ΔE 26 ± 1 kcal/mol

---

CC(=O)C1C[CH:1]=N[CH2:2][N:3]1[NH2:4] → CC(=O)C(C[CH2:1]N=[CH2:2])[N:3]=[NH:4] (rearrangement): broken C2-N3, N4-H5; formed C1-H5; barrier 57 ± 1 kcal/mol; ΔE 17 ± 1 kcal/mol

C[C:1](C1C[CH:3]=N[CH2:4]N1N)=[O:2] → C[C@H:1]1[C@H]2C[C@H:3](N=[CH:4]N2N)[O:2]1 (rearrangement): broken C4-H5; formed C1-H5, O2-C3; barrier 57 ± 1 kcal/mol; ΔE -2 ± 1 kcal/mol

NN1C[N:4]=[CH:3]CC1C([CH3:1])=[O:2] → NN1C[NH:4][C@H:3]2C[C@@H]1C(=[CH2:1])[O:2]2 (rearrangement): broken C1-H5; formed O2-C3, N4-H5; barrier 60 ± 1 kcal/mol; ΔE 9 ± 1 kcal/mol

CC(=O)[CH:1]1CC=NC[N:2]1[NH2:3] → CC(=O)[C:1]1=[N:2]CN=CC1.[NH3:3] (loss of ammonia): broken C1-H4, N2-N3; formed N3-H4; barrier 63 ± 1 kcal/mol; ΔE -15 ± 1 kcal/mol

CC(=[O:1])[CH:2]1CC=NCN1N → C/C([OH:1])=[C:2]1/CC=NCN1N ([1,3] hydrogen shift): broken C2-H3; formed O1-H3; barrier 71 ± 1 kcal/mol; ΔE 13 ± 1 kcal/mol

---

CC[C:3]#C[CH2:4]C.O1SC1O[C:2]#[N:1] → CC[C:3](=C=[CH:4]C)[C:2](OC1OS1)=[NH:1] (addition): broken C4-H5; formed N1-H5, C2-C3; barrier 26 ± 1 kcal/mol; ΔE -33 ± 1 kcal/mol

CC[C:4]#[C:5]CC.N#CO[CH:1]1[O:2][S:3]1 → CC[C:4]1=[C:5](CC)[S:3]1.N#CO[CH:1]=[O:2] (exchange): broken C1-S3, O2-S3; formed S3-C4, S3-C5; barrier 27 ± 2 kcal/mol; ΔE -30 ± 1 kcal/mol

CC[C:3]#C[CH2:4]C.O1SC1O[C:2]#[N:1] → CC[C:3](=C=[CH:4]C)/[N:1]=[CH:2]/OC1OS1 (addition): broken C4-H5; formed N1-C3, C2-H5; barrier 39 ± 1 kcal/mol; ΔE -23 ± 1 kcal/mol

---

CO[C@@H]1C[NH:1]C(=[O:2])[C@@H]1C → CO[C@@H]1C[N:1]=C([OH:2])[C@@H]1C ([1,3] hydrogen shift): broken N1-H3; formed O2-H3; barrier 52 ± 1 kcal/mol; ΔE 12 ± 1 kcal/mol

CO[C@@H]1CNC(=[O:1])[C@@H:2]1C → COC1CNC([OH:1])=[C:2]1C ([1,3] hydrogen shift): broken C2-H3; formed O1-H3; barrier 80 ± 1 kcal/mol; ΔE 25 ± 1 kcal/mol

CO[C@@H]1C[NH:1][C:2](=O)[C@@H:3]1C → COC(C[NH2:1])[C:3](C)=[C:2]=O (rearrangement): broken N1-C2, C3-H4; formed N1-H4; barrier 80 ± 1 kcal/mol; ΔE 35 ± 1 kcal/mol

CO[C@@H:1]1C[NH:2][C:3](=O)[C@@H]1C → CO[C@:1]1(C[NH2:2])[C@@H](C)[C:3]1=O (rearrangement): broken C1-H4, N2-C3; formed C1-C3, N2-H4; barrier 93 ± 1 kcal/mol; ΔE 57 ± 1 kcal/mol

CO[C@H]1[C@@H](C)[C:3](=O)[NH:2][CH2:1]1 → CO[C@@H]([C@@H](C)[CH:3]=O)[CH:1]=[NH:2] (rearrangement): broken C1-H4, N2-C3; formed C3-H4; barrier 94 ± 1 kcal/mol; ΔE 32 ± 1 kcal/mol

CO[C@@H]1C[NH:1][C:2](=O)[C@@H:3]1C → COC(C[N:1]=[C:2]=O)[CH2:3]C (rearrangement): broken N1-H4, C2-C3; formed C3-H4; barrier 104 ± 1 kcal/mol; ΔE 12 ± 1 kcal/mol

---

C/C=C(N)/N=C/[S:1][C:2](C)(C)[SH:3] → C/C=C(N)/N=C/[SH:1].C[C:2](C)=[S:3] (fragmentation): broken S1-C2, S3-H4; formed S1-H4; barrier 49 ± 1 kcal/mol; ΔE 19 ± 1 kcal/mol

C/C=C(N)/N=C/[S:1][C:2](C)(C)[SH:3] → C/C=C(N)/N=C/[S:1][SH+:3][C-:2](C)C ([1,2] shift of a group): broken S1-C2; formed S1-S3; barrier 53 ± 1 kcal/mol; ΔE 39 ± 1 kcal/mol

---

C[O:1][N:2]1C(=O)N=C=C1CC[SiH3] → C[O-:1].O=C1[N+]#CC(CC[SiH3])=[N:2]1 (dissociation): broken O1-N2; barrier 25 ± 2 kcal/mol; ΔE 9 ± 2 kcal/mol

---

C[NH:1][C:2](=O)[O:3]C1=[CH:4]C1 → C1C(=[O:3])[CH2:4]1.C[N:1]=[C:2]=O (fragmentation): broken N1-H5, C2-O3; formed C4-H5; barrier 43 ± 1 kcal/mol; ΔE -3 ± 1 kcal/mol

CNC(=[O:1])[O:2][C:3]1=[CH:4][CH2:5]1 → CNC([O:1][CH2:5][C:3]#[CH:4])=[O:2] (rearrangement): broken O2-C3, C4-C5; formed O1-C5; barrier 46 ± 1 kcal/mol; ΔE -20 ± 1 kcal/mol

C[NH:1][C:2](=O)[O:3]C1=CC1 → C1=C([OH:3])C1.C[N:1]=[C:2]=O (fragmentation): broken N1-H4, C2-O3; formed O3-H4; barrier 53 ± 1 kcal/mol; ΔE 20 ± 1 kcal/mol

CN[C:1](=O)[O:2][C:3]1=C[CH2:4]1 → CN[C:1](=O)[CH2:4]C=[C:3]=[O:2] (rearrangement): broken C1-O2, C3-C4; formed C1-C4; barrier 57 ± 1 kcal/mol; ΔE -41 ± 1 kcal/mol

CNC(=O)[O:1][C:2]1=[CH:3][CH2:4]1 → CNC(=O)[O:1][CH:3]=[C:2]=[CH2:4] (rearrangement): broken O1-C2, C3-C4; formed O1-C3; barrier 67 ± 1 kcal/mol; ΔE -21 ± 1 kcal/mol

CN[C:1](=O)[O:2]C1=C[CH2:3]1 → C1=[CH:3]C1=[O:2].CN[CH:1]=O (fragmentation): broken C1-O2, C3-H4; formed C1-H4; barrier 71 ± 1 kcal/mol; ΔE 11 ± 1 kcal/mol